Loss of hydrogen: 6 computed examples (gas phase, no zero-point energy; products apart, ions in contact; closed-shell steps only)

barrier, reaction energy in kcal/mol
C=C(C)C(C)[OH2+]>>C=C(C)C(C)=[OH+].[H][H]  60.4 ± 0.3  11.9 ± 0.2
CC([OH2+])CCl>>CC(=[OH+])CCl.[H][H]  66.0 ± 0.4  23.6 ± 0.3
CCCC(C)/N=N\C>>C=N/N=C(/C)CCC.[H][H]  68.3 ± 0.6  17.1 ± 0.6
O=C=C[SiH3]>>O=C=C=[SiH2].[H][H]  77.0 ± 0.4  54.1 ± 0.3
COCO[SiH](C)C>>C[Si]1(C)COCO1.[H][H]  77.2 ± 0.5  14.7 ± 0.5
CC[OH2+]>>C1C[OH+]1.[H][H]  79.4 ± 0.2  50.8 ± 0.2